Addition, calculated (gas phase, no zero-point energy; relative to separate molecules; closed-shell steps only)

barrier, reaction energy in kcal/mol
CNN=C=CP.O/C=C(\F)CP → CN/N=C(/C=P)C(F)(CO)CP: 40.0 ± 0.8, -32.2 ± 0.8
C=CC(=O)CBr.CC(=O)O → C=C=C(CBr)OC(C)(O)O: 53.4 ± 0.7, +27.3 ± 0.7
CC(=O)/C=C/CO.CC(=O)O → CC(=O)[C@H](/C=C\O)O[C@H](C)O: 54.7 ± 0.4, +6.4 ± 0.4
C=CO.CC(=O)/C=C/CN → CC(=O)C(/C=C\N)CCO: 38.8 ± 0.7, -26.6 ± 0.7
C=CC(=O)CC(F)F.Cl → C/C=C(/CC(F)F)OCl: 53.2 ± 2.1, +36.7 ± 0.6
CC(=O)/C=C\C#N.O=COO → C/C(O)=C/C(C#N)C(=O)OO: 44.1 ± 0.8, -14.5 ± 0.8
C=CC(=O)CNC(C)=O.C=CC=C → C=C=CCC(O)(C=C)CNC(C)=O: 44.6 ± 0.9, +1.4 ± 0.9
CC(=O)/C=C/C(C)=O.c1c[nH]cn1 → CC(=O)C[C@H](C(C)=O)[C@@H]1N=C=CN1: 85.0 ± 1.0, +50.7 ± 0.9
C=CC(=O)CCOC.NN → C=CC(O)(CCOC)NN: 32.1 ± 0.7, -9.6 ± 0.7
C=COC.CS/C=C/C(C)=O → C=C(OC)C(CC(C)=O)SC: 77.3 ± 0.8, -22.7 ± 0.8
CC(=O)/C=C/Oc1ccccc1.c1c[nH]cn1 → CC(O)(/C=C/Oc1ccccc1)C1N=CC=N1: 33.7 ± 1.2, +7.2 ± 1.2
C=CC(=O)CSC.c1ccoc1 → CSCC(=O)CCc1ccoc1: 57.2 ± 2.2, -25.6 ± 0.8
CC(=O)/C=C/C(C)=O.c1c[nH]cn1 → C=C(/C=C/C(C)=O)OC1CN=CN1: 44.5 ± 0.9, +9.6 ± 0.9
C#N.CC(=O)/C=C/CC#N → CC(=O)C(C=N)/C=C/C#N: 35.7 ± 0.7, -6.5 ± 0.7
CCO[SiH2]O.O=C(Cl)NCS → CCO[Si@H](O)O[C@H](Cl)NCS: 31.1 ± 0.8, -32.1 ± 0.8